Computed reactions, easiest found (gas phase, electronic energies; products apart, ions in contact; from a machine-learned potential)

product, barrier, reaction energy (kcal/mol)

O=C1OC[C@@H](S)[C@@H]1[N+](=O)[O-]
O=C1C=C(S)CO1.O=NO	46.0 ± 0.7	5.2 ± 0.7
O=C1OCC(S)/C1=[N+](\[O-])O	56.7 ± 0.7	3.2 ± 0.7  ([1,3] hydrogen shift)
O=C1OCC(S)C=[N+]([O-])O1	58.3 ± 0.7	23.9 ± 0.7  ([1,3] shift of a group)
O=C1C=CCO1.O=[N+]=O.[SH-]	61.4 ± 2.1	59.8 ± 2.1
O=NO[C@@H]1C(=O)OC[C@H]1S	62.7 ± 0.8	-0.7 ± 0.7  ([1,2] shift of a group)
O=NC1C(=O)OCC1[SH]=O	83.0 ± 2.1	18.8 ± 0.7  ([1,4] shift of a group)